Computed reactant, transition state and product (gas phase, electronic energies; machine-learned potential, ±0.6 kcal/mol)

C=C(C)C(=C)C(N)CC → CCC(N)C1=C(C)CC1 (ring closure (ring of 4))

Start (Å)
C -2.128 0.382 -1.899
C -1.346 0.402 -0.813
C -1.596 1.373 0.306
C -0.212 -0.549 -0.702
C -0.387 -1.847 -0.980
C 1.158 -0.048 -0.291
N 1.416 1.245 -0.927
C 1.341 0.112 1.220
C 1.180 -1.186 1.995
H -2.978 1.045 -1.984
H -1.924 -0.287 -2.723
H -1.695 0.853 1.260
H -0.766 2.074 0.388
H -2.511 1.933 0.123
H 0.444 -2.540 -0.952
H -1.364 -2.240 -1.224
H 1.869 -0.820 -0.611
H 1.347 1.164 -1.934
H 2.356 1.553 -0.715
H 0.654 0.868 1.594
H 2.350 0.505 1.378
H 1.874 -1.947 1.635
H 1.379 -1.030 3.055
H 0.173 -1.584 1.893

Saddle point (Å), 41.4 kcal/mol above the start
C -2.057 -0.145 -1.736
C -1.240 0.524 -0.773
C -1.587 1.778 -0.034
C -0.152 -0.312 -0.635
C -0.621 -1.579 -1.100
C 1.245 -0.022 -0.180
N 1.661 1.298 -0.662
C 1.366 -0.033 1.346
C 1.073 -1.390 1.965
H -3.146 -0.108 -1.691
H -1.657 -0.323 -2.722
H -1.861 1.565 1.002
H -0.723 2.441 -0.015
H -2.418 2.301 -0.505
H 0.029 -2.267 -1.642
H -1.444 -2.053 -0.588
H 1.880 -0.835 -0.565
H 1.581 1.340 -1.670
H 2.631 1.465 -0.429
H 0.692 0.726 1.745
H 2.381 0.279 1.607
H 1.742 -2.154 1.568
H 1.205 -1.360 3.046
H 0.052 -1.704 1.758

Product (Å), +5.0 kcal/mol from the start
C -2.000 -0.534 -1.370
C -1.160 0.571 -0.762
C -1.495 1.986 -0.453
C -0.071 -0.207 -0.623
C -0.736 -1.435 -1.216
C 1.310 0.006 -0.091
N 1.778 1.345 -0.468
C 1.359 -0.105 1.432
C 0.889 -1.456 1.951
H -2.860 -0.849 -0.778
H -2.319 -0.368 -2.400
H -2.305 2.038 0.276
H -0.628 2.510 -0.059
H -1.841 2.504 -1.350
H -0.312 -1.785 -2.159
H -0.858 -2.286 -0.546
H 1.948 -0.791 -0.501
H 1.766 1.443 -1.476
H 2.736 1.473 -0.169
H 0.744 0.697 1.844
H 2.387 0.079 1.758
H 1.468 -2.269 1.515
H 0.990 -1.516 3.034
H -0.159 -1.620 1.704

Bond lengths, start to saddle to product (Å; atoms in order): C1–C5 2.97, 2.13, 1.56